Calculated relative energies of isomers, kcal/mol (gas phase, no zero-point energy; best shapes found)

isomer,energy
C=C(OC)C(C)/N=C/C,0.0
CO[C@@]12C[C@@H](C)N1[C@H]2C,17.4 ± 0.6
C=C(OC)[C-](C)/[NH+]=C/C,23.7 ± 0.6

---

isomer,energy
C[C@@H](O)[Si@](O)(S)/C=C/N,0.0
CC(O)[Si](=S)OCCN,18.0 ± 0.6
C[C@@H](O)[Si@]([O-])(S)CC=[NH2+],24.9 ± 0.6
C[C@@H](O)[Si@@]1(S)O[C@H]1CN,36.7 ± 0.6
C[C@@H](O)[Si@@]1([S-])[OH+][C@H]1CN,50.6 ± 0.6
C[C@@H](O)[Si@@]1(S)O[C-]1C[NH3+],101.2 ± 0.7

---

isomer,energy
O=C(F)C(Br)=C=C=C=S,0.0
O=C1C(=C=S)C(F)=C1Br,5.7 ± 0.6
O=C=C(Br)C(F)=C=C=S,10.8 ± 0.6
O=C=C(Br)C#CC(F)=S,13.5 ± 0.6
O=c1sc#cc(F)c1Br,20.0 ± 0.6
O=C=C=C(F)C#CSBr,24.9 ± 0.6

---

isomer,energy
C/C=N/SCC(C)=O,0.0
C/C=N/S/C=C(\C)O,9.0 ± 0.6
C=CNS/C=C(\C)O,14.9 ± 0.6
C=C(O)[C@@H]1SN[C@@H]1C,19.7 ± 0.6

---

isomer,energy
C=C(O[C@@H](C)O)[C@@H]1S[C@]1(C)O,0.0
C[C@@H](O)O[C@H]1C[C@]12S[C@]2(C)O,17.8 ± 0.8
C[C@@H](O)OC1=C([C@@](C)(O)S)C1,37.2 ± 0.8

---

isomer,energy
C/N=C1\CCCC1(O)O,0.0
C=C1NCOC1(O)CC,12.2 ± 0.6
C=NC(=C)C(O)(O)CC,19.6 ± 0.6
CCC(O)(O)C1=NCC1,20.2 ± 0.6

---

isomer,energy
C[C@H]1OCC[C@H]2CCC(=O)[C@@H]21,0.0
C=C1CCC(=O)[C@@H]1[C@@H](C)OC,20.9 ± 0.4
C=C1CCC(O)=C1C(C)OC,20.9 ± 0.4
C=C1CC=C(O)[C@@H]1[C@@H](C)OC,29.5 ± 0.5
C=C(CC=C=O)CC(C)OC,45.1 ± 0.4

---

isomer,energy
C=CCC#CC=C=N,0.0
C=CCC=C=C=C=N,7.3 ± 0.6
CC1CC1=C=C=C=N,19.0 ± 0.6
C/C=C1/CC1=C=C=N,22.7 ± 0.6
CC1CC1=C=C1C=N1,43.8 ± 0.6

---

isomer,energy
O=C1C=C(O)[C@@H]2C[C@@H]2C1,0.0
C=C1C=C(O)CC(=C)O1,12.7 ± 0.4
C=C=CC(=O)CC(C)=O,18.3 ± 0.4
C=C(C)/C=C(/O)C=C=O,19.1 ± 0.4
C=C1C=C(O)C1C(C)=O,21.6 ± 0.4
C=C=C/C(O)=C\C(C)=O,22.9 ± 0.4
C=C=CC(=O)/C=C(\C)O,24.1 ± 0.4

---

isomer,energy
C=CNC1=NCNC1=S,0.0
C/C=[NH+]\c1nc[nH]c1[S-],6.8 ± 0.7
C/C=N\C1=NCNC1=S,7.6 ± 0.6
C=CNc1nc[nH]c1S,7.7 ± 0.6
C=CNC1=NCN=C1S,12.9 ± 0.6
C=CNC1=[NH+]CN=C1[S-],18.1 ± 0.6
C=CNC1=NC=[NH+]C1[S-],23.6 ± 0.6
C=C[N-]C1=NC[NH+]=C1S,52.2 ± 0.7
N=CCSC1=C=NCN1,74.8 ± 0.6